Computed reactions, easiest found (gas phase, no zero-point energy; reactants and products apart; closed-shell steps only)

# C=P.NCCl
* NCCPCl, Ea = 30.9 ± 0.3 kcal/mol, ΔE = -39.0 ± 0.3 kcal/mol
* CPNCCl, Ea = 31.8 ± 0.4 kcal/mol, ΔE = -31.8 ± 0.3 kcal/mol
* NCPCCl, Ea = 34.8 ± 0.3 kcal/mol, ΔE = -19.9 ± 0.3 kcal/mol

# C=P.NCCC(=O)O
* CPOC(=O)CCN, Ea = 14.7 ± 0.6 kcal/mol, ΔE = -30.9 ± 0.6 kcal/mol
* OC1(O)CCNPC1, Ea = 23.2 ± 0.6 kcal/mol, ΔE = -27.6 ± 0.6 kcal/mol
* CPNCCC(=O)O, Ea = 27.5 ± 0.6 kcal/mol, ΔE = -32.8 ± 0.6 kcal/mol
* CPO/C(O)=C\CN, Ea = 30.7 ± 0.6 kcal/mol, ΔE = -5.7 ± 0.6 kcal/mol
* NC/C=C(/O)OCP, Ea = 43.4 ± 0.6 kcal/mol, ΔE = 17.0 ± 0.6 kcal/mol
* C=POC(O)CCN, Ea = 47.2 ± 0.6 kcal/mol, ΔE = -8.8 ± 0.6 kcal/mol

# C=P.CC(=O)CCN
* CC1(O)CCNCP1, Ea = 19.7 ± 0.6 kcal/mol, ΔE = -22.7 ± 0.6 kcal/mol
* CPO/C(C)=C\CN, Ea = 24.9 ± 0.6 kcal/mol, ΔE = -21.4 ± 0.6 kcal/mol
* C=C(CCN)OPC, Ea = 25.4 ± 0.6 kcal/mol, ΔE = -21.6 ± 0.6 kcal/mol
* C/C(=C/CN)OCP, Ea = 36.0 ± 0.6 kcal/mol, ΔE = 1.4 ± 0.6 kcal/mol
* C=C(CCN)OCP, Ea = 37.4 ± 0.6 kcal/mol, ΔE = -1.6 ± 0.6 kcal/mol

# C=P.NCC(N)=O
* CPOC(=N)CN, Ea = 20.2 ± 0.5 kcal/mol, ΔE = -21.2 ± 0.5 kcal/mol
* CPO/C(N)=C/N, Ea = 26.1 ± 0.5 kcal/mol, ΔE = -10.6 ± 0.5 kcal/mol
* CPNCC(N)=O, Ea = 28.8 ± 0.5 kcal/mol, ΔE = -32.5 ± 0.5 kcal/mol
* NCC1(N)CPO1, Ea = 29.0 ± 0.5 kcal/mol, ΔE = -15.3 ± 0.5 kcal/mol
* N=C(CN)OCP, Ea = 47.0 ± 0.5 kcal/mol, ΔE = -0.6 ± 0.5 kcal/mol

# C=P.NCc1ccc(Cl)cc1
* NCC1=C[C@@H]2CP[C@H]1C=C2Cl, Ea = 18.3 ± 0.8 kcal/mol, ΔE = -9.8 ± 0.8 kcal/mol
* C=PC1CC(CN)=CC=C1Cl, Ea = 43.4 ± 0.8 kcal/mol, ΔE = 3.3 ± 0.8 kcal/mol
* C=P[C@@H]1C=C(Cl)C=C[C@H]1CN, Ea = 47.6 ± 0.9 kcal/mol, ΔE = 8.0 ± 0.8 kcal/mol

# C=P.NCO
* CPOCN, Ea = 25.8 ± 0.4 kcal/mol, ΔE = -36.3 ± 0.3 kcal/mol
* CPNCO, Ea = 28.0 ± 0.3 kcal/mol, ΔE = -32.6 ± 0.3 kcal/mol

# N#CCCN.P
* N=C(P)CCN, Ea = 53.6 ± 0.4 kcal/mol, ΔE = -3.4 ± 0.4 kcal/mol
* N#CCCNP.[H][H], Ea = 64.0 ± 0.4 kcal/mol, ΔE = 8.8 ± 0.4 kcal/mol

# CS(=O)(=O)CN.P
* CS(=O)(O)(P)CN, Ea = 58.2 ± 0.5 kcal/mol, ΔE = 51.4 ± 0.5 kcal/mol
* CS(=O)CN.O=[PH3], Ea = 74.6 ± 0.5 kcal/mol, ΔE = 0.3 ± 0.5 kcal/mol
* C.NCS(=O)(=O)P, Ea = 79.4 ± 2.1 kcal/mol, ΔE = -1.5 ± 0.5 kcal/mol